Calculated reactions, lowest barriers found (electronic energies, gas phase; products apart; closed-shell steps only; machine-learned potential)

Reactions of C=C(CNN)NC

| product | barrier (kcal/mol) | reaction energy (kcal/mol) |
|---|---|---|
| C/[NH+]=C(\C)CN[NH-] | 45.0 ± 0.5 | 43.5 ± 2.1 |
| [CH2-]/[NH+]=C(\C)CNN | 55.0 ± 0.5 | 28.9 ± 0.5 |
| C/N=C(/C)CNN | 67.2 ± 0.5 | 1.2 ± 0.5 |
| C=C(C=N)NC.N | 67.7 ± 0.5 | -16.5 ± 0.5 |
| C=NN.C=[C-][NH2+]C | 72.2 ± 0.5 | 77.2 ± 0.5 |